Easiest reactions found, calculated (electronic energies, gas phase; relative to the pair in contact; products in contact; closed-shell steps only; from a machine-learned potential)

Reactant: N=C=NCB(O)O.[Cl-]
Product: N=C=N[B-](O)(O)CCl
Barrier: 65 ± 1 kcal/mol
Reaction energy: 16 ± 1 kcal/mol

Reactant: N=C=NCB(O)O.[Cl-]
Product: N#C[NH-].OB(O)CCl
Barrier: 72 ± 1 kcal/mol
Reaction energy: 18 ± 1 kcal/mol

Reactant: CC(=O)CCN=C=N.[NH4+]
Product: CC(=O)CCN=C=[NH2+].N
Barrier: 1 ± 1 kcal/mol
Reaction energy: 1 ± 1 kcal/mol

Reactant: CC(=O)CCN=C=N.[NH4+]
Product: CC(=O)CCNC#[NH+].N
Barrier: 5 ± 1 kcal/mol
Reaction energy: 4 ± 1 kcal/mol

Reactant: N=C=NCCF.[BH4-]
Product: N#CNCCF.[BH4-]
Barrier: 19 ± 1 kcal/mol
Reaction energy: -10 ± 1 kcal/mol

Reactant: N=C=NCCF.[BH4-]
Product: [BH3-]N=C=NCCF.[H][H]
Barrier: 31 ± 1 kcal/mol
Reaction energy: -10 ± 1 kcal/mol

Reactant: N=C=NCCF.[BH4-]
Product: B.CCF.N#C[NH-]
Barrier: 40 ± 1 kcal/mol
Reaction energy: 10 ± 1 kcal/mol

Reactant: N=C=NCCF.[BH4-]
Product: BN([C-]=N)CCF.[H][H]
Barrier: 70 ± 2 kcal/mol
Reaction energy: 19 ± 1 kcal/mol

Reactant: N=C=NCCF.[BH4-]
Product: BN/[C-]=N\CCF.[H][H]
Barrier: 74 ± 2 kcal/mol
Reaction energy: 25 ± 1 kcal/mol

Reactant: CS(=O)C1=CC(=O)NC1=O.[N-]=[N+]=[N-]
Product: CS(=O)C1=C([O-])NC(=O)C1N=[N+]=[N-]
Barrier: 5 ± 1 kcal/mol
Reaction energy: -3 ± 1 kcal/mol

Reactant: CS(=O)C1=CC(=O)NC1=O.[N-]=[N+]=[N-]
Product: CS(=O)C1(N=[N+]=[N-])C=C([O-])NC1=O
Barrier: 14 ± 1 kcal/mol
Reaction energy: 5 ± 1 kcal/mol

Reactant: CS(=O)C1=CC(=O)NC1=O.[N-]=[N+]=[N-]
Product: CS(=O)C1=CC(=O)NC12N=N[N-]O2
Barrier: 28 ± 1 kcal/mol
Reaction energy: 26 ± 1 kcal/mol

Reactant: CS(=O)C1=CC(=O)NC1=O.[N-]=[N+]=[N-]
Product: CN=[N+]=[N-].O=C1C=C(S[O-])C(=O)N1
Barrier: 55 ± 1 kcal/mol
Reaction energy: -6 ± 1 kcal/mol

Reactant: O=C1C=C(OC(F)(F)F)C(=O)N1.[Cl-]
Product: O=C1N=C(O)C=C1OC(F)(F)F.[Cl-]
Barrier: 15 ± 1 kcal/mol
Reaction energy: 11 ± 1 kcal/mol

Reactant: O=C1C=C(OC(F)(F)F)C(=O)N1.[Cl-]
Product: O=C1C=C(Cl)C(=O)N1.[O-]C(F)(F)F
Barrier: 20 ± 1 kcal/mol
Reaction energy: 4 ± 1 kcal/mol

Reactant: O=C1C=C(OC(F)(F)F)C(=O)N1.[Cl-]
Product: FC(F)(F)Cl.O=C1C=C([O-])C(=O)N1
Barrier: 70 ± 1 kcal/mol
Reaction energy: 18 ± 1 kcal/mol

Reactant: O=C1C=C(S)C(=O)N1.[Cl-]
Product: N=C(O)/C([S-])=C\C(=O)Cl
Barrier: 31 ± 1 kcal/mol
Reaction energy: 21 ± 1 kcal/mol

Reactant: CN(C)C1=CC(=O)NC1=O.[NH4+]
Product: C[NH+](C)C1=CC(=O)NC1=O.N
Barrier: 3 ± 1 kcal/mol
Reaction energy: 2 ± 1 kcal/mol

Reactant: C[S-].N=C=NCC(F)F
Product: CS/C([NH-])=N\CC(F)F
Barrier: 4 ± 1 kcal/mol
Reaction energy: -5 ± 1 kcal/mol

Reactant: NC1=CC(=O)NC1=O.O=[N+]=O
Product: [NH2+]=C1C(=O)NC(=O)C1ON=O
Barrier: 10 ± 2 kcal/mol
Reaction energy: -43 ± 2 kcal/mol

Reactant: CC(=O)CCN=C=N.[OH-]
Product: C/C([O-])=C\CN=C=N.O
Barrier: 2 ± 1 kcal/mol
Reaction energy: -17 ± 1 kcal/mol

Reactant: CC(=O)CCN=C=N.[OH-]
Product: C=C1CCN=C([NH-])O1.O
Barrier: 61 ± 1 kcal/mol
Reaction energy: -22 ± 1 kcal/mol

Reactant: CCC1=CC(=O)NC1=O.[Br-]
Product: CC1(CBr)C=C([O-])NC1=O
Barrier: 67 ± 1 kcal/mol
Reaction energy: 30 ± 1 kcal/mol

Reactant: CCC1=CC(=O)NC1=O.[Br-]
Product: C=C.O=C1C=CC(=O)N1.[Br-]
Barrier: 100 ± 1 kcal/mol
Reaction energy: 28 ± 1 kcal/mol

Reactant: CCC1=CC(=O)NC1=O.[Br-]
Product: CCBr.O=C1C=C=C([O-])N1
Barrier: 107 ± 1 kcal/mol
Reaction energy: 67 ± 1 kcal/mol

Reactant: O=C1C=C(Oc2ccccc2)C(=O)N1.[Cl-]
Product: Clc1ccccc1.O=C1C=C([O-])C(=O)N1
Barrier: 37 ± 1 kcal/mol
Reaction energy: 0 ± 1 kcal/mol